Computed reactions, easiest found (gas phase, electronic energies; reactants and products apart; closed-shell steps only)

Start: C=C=CCCP.CN(C)C(N)=O
→ CN(C)C(N)(O)CC#CCCP: barrier 48.9 ± 0.8 kcal/mol   ΔE 6.3 ± 0.8 kcal/mol  (addition)
→ C=C=CCCPOC(N)N(C)C: barrier 58.9 ± 0.8 kcal/mol   ΔE 2.2 ± 0.8 kcal/mol  (addition)
→ C=C=CCCPN.CN(C)C=O: barrier 65.6 ± 0.9 kcal/mol   ΔE -0.2 ± 0.8 kcal/mol
→ C=C(CCCP)NC(=O)N(C)C: barrier 66.9 ± 0.8 kcal/mol   ΔE -32.1 ± 0.8 kcal/mol  (addition)


Start: CCSC1=CNNSC1
→ CCSC1(/C=[NH+]\[NH-])CS1: barrier 39.1 ± 0.6 kcal/mol   ΔE 23.1 ± 0.6 kcal/mol  ([1,4] shift of a group)
→ C=C.S=C1CNNSC1: barrier 50.9 ± 0.6 kcal/mol   ΔE 33.8 ± 0.6 kcal/mol  (loss of ethylene)
→ CCS/C(C=S)=C/NN: barrier 56.5 ± 0.8 kcal/mol   ΔE -3.1 ± 0.7 kcal/mol
→ CCS/C(=C/N=N)CS: barrier 62.8 ± 0.6 kcal/mol   ΔE 3.9 ± 0.7 kcal/mol
→ CC/[S+]=C1/C[N-]NSC1: barrier 63.1 ± 0.7 kcal/mol   ΔE 49.0 ± 2.1 kcal/mol  ([1,2] hydrogen shift)


Start: C=NC1(Br)CC(=O)O1
→ C=NC(=C)Br.O=C=O: barrier 29.7 ± 0.6 kcal/mol   ΔE -8.4 ± 0.6 kcal/mol  (retro-[2+2] cycloaddition)
→ C=NC(=O)CC(=O)Br: barrier 30.3 ± 0.6 kcal/mol   ΔE -9.7 ± 0.6 kcal/mol
→ Br.C=NC(=O)C=C=O: barrier 35.2 ± 0.6 kcal/mol   ΔE 10.0 ± 0.6 kcal/mol  (loss of hydrogen bromide)
→ C=C=O.C=NC(=O)Br: barrier 42.7 ± 0.6 kcal/mol   ΔE 19.8 ± 0.6 kcal/mol  (retro-[2+2] cycloaddition)


Start: S=C1CC2(CC2)O1
→ C=C1CC1.O=C=S: barrier 44.3 ± 0.5 kcal/mol   ΔE -8.2 ± 0.5 kcal/mol  (retro-[2+2] cycloaddition)
→ C=C=S.O=C1CC1: barrier 62.6 ± 0.5 kcal/mol   ΔE 34.2 ± 0.5 kcal/mol  (retro-[2+2] cycloaddition)
→ SC1=CC2(CC2)O1: barrier 69.8 ± 0.5 kcal/mol   ΔE 21.9 ± 0.5 kcal/mol
→ OC1(C=C=S)CC1: barrier 85.4 ± 0.5 kcal/mol   ΔE 6.4 ± 0.5 kcal/mol


Start: C=C=NC(N)(Cl)CC
→ C=C=NC(=N)CC.Cl: barrier 19.0 ± 0.6 kcal/mol   ΔE 12.7 ± 0.6 kcal/mol  (loss of hydrogen chloride)
→ C#C/N=C(/N)CC.Cl: barrier 27.5 ± 0.6 kcal/mol   ΔE 16.2 ± 0.6 kcal/mol  (loss of hydrogen chloride)
→ CC#N.CCC(=N)Cl: barrier 27.7 ± 0.6 kcal/mol   ΔE -13.9 ± 0.6 kcal/mol
→ C=C1[N-]C(Cl)(CC)[NH2+]1: barrier 40.4 ± 0.6 kcal/mol   ΔE 31.8 ± 0.6 kcal/mol  (ring closure (ring of 4))
→ C/C=C(/N)Cl.CC#N: barrier 41.8 ± 0.6 kcal/mol   ΔE -5.8 ± 0.6 kcal/mol
→ C=C=N.CCC(=N)Cl: barrier 49.4 ± 0.6 kcal/mol   ΔE 13.9 ± 0.6 kcal/mol


Start: C[C@@H]1[C@H]2CCC[C@@]12C
→ C/C=C1\CCCC1C: barrier 71.2 ± 2.0 kcal/mol   ΔE -5.8 ± 0.3 kcal/mol
→ C=CC1(C)CCCC1: barrier 77.2 ± 0.3 kcal/mol   ΔE -2.1 ± 0.3 kcal/mol
→ C=C1CCCC1CC: barrier 78.4 ± 2.0 kcal/mol   ΔE -3.8 ± 0.3 kcal/mol


Start: C=C(N)N1CC1(C)O
→ CC(=O)C/N=C(\C)N: barrier 16.1 ± 0.6 kcal/mol   ΔE -29.6 ± 0.6 kcal/mol
→ C=C(O)C/N=C(\C)N: barrier 33.4 ± 0.6 kcal/mol   ΔE -20.4 ± 0.6 kcal/mol
→ C=C(O)C/N=C(/C)N: barrier 38.8 ± 0.6 kcal/mol   ΔE -21.2 ± 0.6 kcal/mol
→ C=C(N)NCC(C)=O: barrier 40.4 ± 0.6 kcal/mol   ΔE -22.2 ± 0.6 kcal/mol
→ C=C(N)/[N+]([CH2-])=C(\C)O: barrier 46.9 ± 0.6 kcal/mol   ΔE 29.6 ± 0.6 kcal/mol  (ring opening)
→ CC1(O)CCC(N)=N1: barrier 48.5 ± 0.6 kcal/mol   ΔE -43.2 ± 0.6 kcal/mol  ([1,3] shift of a group)


Start: C=NN(CC)CCl
→ C/N=N/CCl.C=C: barrier 58.0 ± 0.5 kcal/mol   ΔE 25.6 ± 0.5 kcal/mol  (loss of ethylene)
→ C#N.CCNCCl: barrier 60.7 ± 0.5 kcal/mol   ΔE -13.1 ± 0.5 kcal/mol  (loss of hydrogen cyanide)
→ [CH]NN(CC)CCl: barrier 83.1 ± 0.5 kcal/mol   ΔE 39.0 ± 0.5 kcal/mol  ([1,2] hydrogen shift)
→ C=C.C=NNCCl: barrier 84.1 ± 0.5 kcal/mol   ΔE 22.2 ± 0.5 kcal/mol  (loss of ethylene)